Isomers by computed energy, kcal/mol (gas phase, electronic energies; best shapes found; from a machine-learned potential, ±0.6 kcal/mol)

| isomer | energy |
|---|---|
| CC1=NCC=C1 | 0.0 |
| CC1=NC=CC1 | 1.9 |
| CC1=N[C@@H]2C[C@H]12 | 46.2 |
| CC1=CC2CN12 | 55.1 |

| isomer | energy |
|---|---|
| CSCO/C=C/C(C)=O | 0.0 |
| CSCOC/C=C\C=O | 13.8 |
| CSCO/C=C/C1CO1 | 31.8 |

| isomer | energy |
|---|---|
| CC(=O)C1C=C[NH+]=C1F | 0.0 |
| C=COC1(F)C=CC=[NH+]1 | 19.2 |
| CC(=[OH+])C1C=CN=C1F | 22.6 |

| isomer | energy |
|---|---|
| CN(C)C(C)(F)C(N)=O | 0.0 |
| CN1C[C@@](N)(O)[C@@]1(C)F | 22.0 |
| C=C(F)C(N)(O)CNC | 27.5 |

| isomer | energy |
|---|---|
| CO/C=C/[N+](=O)[O-] | 0.0 |
| [O-]/[N+](O)=C/C1CO1 | 18.9 |
| COC1C=[N+]([O-])O1 | 20.1 |
| COC=C=[N+]([O-])O | 41.7 |

| isomer | energy |
|---|---|
| C=C(C)CC(=O)OP(=O)(O)O | 0.0 |
| C=CCCC(=O)OP(=O)(O)O | 2.3 |
| O=C(CC1CC1)OP(=O)(O)O | 8.1 |
| O=C(CC1CC1)OP(=O)([O-])[OH2+] | 38.6 |